Calculated reaction energies (gas phase, electronic energies; relative to separate molecules; from a machine-learned potential, ±0.6 kcal/mol)

reactant: C1=CCC=C1.FC1CO1
product: F[C@H]1C[C@H]2C=C[C@H](C2)O1
reaction energy: -36.5 kcal/mol

reactant: C1=CCC=C1.FC1CO1
product: OC(F)CC1=CC=CC1
reaction energy: -46.3 kcal/mol

reactant: C1=CCC=C1.FC1CO1
product: F[C@H]1O[C@@H]1[C@@H]1C=CCC1
reaction energy: -22.7 kcal/mol

reactant: C1=CCC=C1.FC1CO1
product: F[C@]1([C@@H]2C=CCC2)CO1
reaction energy: -24.6 kcal/mol

reactant: C1=CCC=C1.FC1CO1
product: F[C@H]1O[C@H]1[C@@H]1C=CCC1
reaction energy: -22.6 kcal/mol

reactant: C1=CCC=C1.FC1CO1
product: F[C@]1([C@H]2C=CCC2)CO1
reaction energy: -24.9 kcal/mol

reactant: C1=CCC=C1.FC1CO1
product: F[C@H]1O[C@@H]1[C@H]1C=CCC1
reaction energy: -22.9 kcal/mol

reactant: C1=CCC=C1.FC1CO1
product: F[C@H]1OC[C@H]2C=C[C@@H]1C2
reaction energy: -40.1 kcal/mol

reactant: C1=CCC=C1.FC1CO1
product: F[C@H]1OC[C@@H]2C=C[C@H]1C2
reaction energy: -43.0 kcal/mol